Computed reactions and their energies (gas phase, no zero-point energy; reactants and products apart; ±3 kJ/mol)

Reactions of C=NC(C)(F)P(C)CC

| product | reaction energy (kJ/mol) |
|---|---|
| C/N=C(/C)F.C=PCC | +97 |
| C=NC(=C)P(C)CC.F | +66 |
| CCP1CCNC1(C)F | -65 |
| C=C(F)P(C)CC.C=N | +111 |

Reactions of CC(=O)F.Cc1ccoc1C

| product | reaction energy (kJ/mol) |
|---|---|
| CC1=C[C@H]2O[C@]1(C)O[C@]2(C)F | +38 |
| C=C1C=CO[C@]1(C)[C@](C)(O)F | +28 |
| C=C(F)OC1COC(C)=C1C | +108 |
| CC1=CCOC1(C)CC(=O)F | -14 |
| Cc1occ(C(C)(O)F)c1C | -28 |

Reactions of CC[C@H](O)[C@](N)(C=O)CF

| product | reaction energy (kJ/mol) |
|---|---|
| CCC=O.N/C(=C\O)CF | +73 |
| CC[C@H](O)[C@]1(CF)N[C@@H]1O | +61 |
| CCC(O)C(=N)CF.[C-]#[O+].[H][H] | +117 |
| CC[C@H](O)[C@]([NH3+])(C=O)[CH-]F | +296 |
| CC/C(O)=C(/C=O)CF.N | -7 |
| CC.NC(C=O)(C=O)CF | +68 |